Calculated start, saddle point and product (electronic energies, gas phase; ±3 kJ/mol)

C[C@@H](CC[C@@H]1CO1)SS → C=CCCC1CO1.SS

Reactant (Å):
C -0.378 -1.302 1.690
C -1.057 -0.512 0.580
C -0.378 -0.680 -0.772
C 1.044 -0.125 -0.831
C 1.111 1.338 -0.508
C 2.317 1.944 0.046
O 1.189 1.675 0.884
S -2.782 -1.115 0.524
S -3.702 0.206 -0.730
H 0.619 -0.901 1.865
H -0.289 -2.354 1.416
H -0.936 -1.232 2.622
H -1.105 0.541 0.857
H -0.371 -1.742 -1.028
H -0.980 -0.174 -1.531
H 1.437 -0.278 -1.840
H 1.705 -0.660 -0.146
H 0.435 1.979 -1.066
H 3.180 1.315 0.231
H 2.520 2.994 -0.118
H -3.510 -0.433 -1.894

Transition state (Å), 253 kJ/mol above it:
C -0.730 -1.197 1.581
C -0.565 -0.178 0.636
C -0.068 -0.443 -0.747
C 1.418 -0.078 -0.894
C 1.655 1.394 -0.750
C 2.885 1.931 -0.173
O 1.673 1.907 0.588
S -3.123 -0.676 0.542
S -5.128 -0.715 0.165
H -0.707 -0.921 2.630
H -0.303 -2.166 1.343
H -2.022 -1.491 1.476
H -0.675 0.852 0.947
H -0.211 -1.498 -0.986
H -0.643 0.135 -1.471
H 1.762 -0.394 -1.881
H 2.013 -0.608 -0.147
H 1.109 2.028 -1.443
H 3.647 1.243 0.168
H 3.225 2.920 -0.456
H -5.141 -1.561 -0.877

Product (Å), at 106 kJ/mol:
C -0.478 -1.378 1.802
C -0.187 -0.387 0.960
C 0.186 -0.596 -0.476
C 1.576 -0.053 -0.819
C 1.656 1.442 -0.742
C 2.893 2.127 -0.376
O 1.819 2.012 0.562
S -3.444 -0.368 0.149
S -5.444 -0.593 -0.260
H -0.733 -1.184 2.834
H -0.463 -2.412 1.478
H -3.321 -1.306 1.096
H -0.194 0.635 1.321
H 0.142 -1.661 -0.708
H -0.550 -0.101 -1.118
H 1.835 -0.355 -1.837
H 2.322 -0.481 -0.148
H 0.947 1.986 -1.359
H 3.767 1.533 -0.137
H 3.081 3.131 -0.732
H -5.335 -1.503 -1.239

Changing bonds at start, saddle and product (Å; atoms numbered as listed): C1–H12 1.09, 1.33, 2.93; C2–S8 1.83, 2.61, 3.36; S8–H12 2.80, 1.66, 1.34